Isomers, calculated energies in kcal/mol (electronic energies, gas phase; best shapes found; machine-learned potential, ±0.5 kcal/mol)

C=C/C=C/Br  0.0
CC=C=CBr  14.0
C#CC(C)Br  14.4
CC1C=C1Br  34.6

---

BN(C)COC=O  0.0
BN1COC(O)C1  5.0
C=[N+]1[BH2-]OC(O)C1  5.2
BN(CO)CC=O  9.9
B=NCOC(C)O  16.6